Calculated reaction energies (gas phase, electronic energies; reactants and products apart; machine-learned potential, ±0.7 kcal/mol)

reaction, reaction energy (kcal/mol)
CC(C)N(C)C(F)S>>CC(C)N(C)C=S.F  -6
CC(C)N(C)C(F)S>>CC(C)[NH+](C)C(F)[S-]  +14
CC(C)N(C)C(F)S>>CC(C)N(C)C(F)=S.[H][H]  +13
CC(C)N(C)C(F)S>>C/N=C/S.CC(C)F  +10
C=NC(=N)Cl.ClCC1NN1>>N/C(Cl)=N\CN1NC1CCl  -25
C=NC(=N)Cl.ClCC1NN1>>N/C(Cl)=N\CC(Cl)C1NN1  -28
C=C(SCCC)C(S)CO>>CCCS[C@@]1(C)S[C@@H]1CO  -3
C=C(SCCC)C(S)CO>>CCCS[C@@]1(C)S[C@H]1CO  -3
C=C(SCCC)C(S)CO>>C=CC.CC(=S)C(S)CO  +20
C=C(SCCC)C(S)CO>>CC[CH-]/[S+]=C(\C)C(S)CO  +32
C=C(SCCC)C(S)CO>>C=C(S)C(=C)SCCC.O  +10
C=C(SCCC)C(S)CO>>C=C(SCCC)C(O)CS  0
C=C(SCCC)C(S)CO>>C=C(CS)SCCC.C=O  +21
C=C(SCCC)C(S)CO>>C=C(C=S)SCCC.CO  +25